Computed reactions and their energies (gas phase, electronic energies; reactants and products apart; closed-shell steps only; ±0.6 kcal/mol)

reaction, reaction energy (kcal/mol)
CC[C@@H]1C[C@]12NCC2=O>>C/C=C/CC1=C(O)CN1,10
CC[C@@H]1C[C@]12NCC2=O>>C=C=O.CCC1CC1=N,26
CC[C@@H]1C[C@]12NCC2=O>>CCC(C)C1=NCC1=O,-12
C=N/C=C1\CO1.N=N/C(Cl)=C\N>>C=N[C@@H]1NN=C(Cl)[C@H](N)[C@]12CO2,-49
C=N/C=C1\CO1.N=N/C(Cl)=C\N>>C=N[C@@H]1NN=C(Cl)[C@@H](N)[C@]12CO2,-49
C/C=C(\Cl)N(C)CS>>CC/C(Cl)=[N+](/C)C[S-],20
C/C=C(\Cl)N(C)CS>>C/C=C(\Cl)[NH+](C)C[S-],27
C/C=C(\Cl)N(C)CS>>CC/C(Cl)=[N+](\C)C[S-],22
C/C=C(\Cl)N(C)CS>>C[C@@H]1SCN(C)[C@H]1Cl,-14